Easiest reactions found, calculated (gas phase, no zero-point energy; relative to the pair in contact; products in contact; ±3 kJ/mol)

CC(=O)Cc1ccccc1.O=[N+]=O
- CC(=O)CC1=C[C@@H]2C=C[C@H]1O[N+]2=O: reaction energy +9 kJ/mol; Ea = 57 kJ/mol

CC(=O)NC(C)=O.O=[N+]=O
- CC(=O)/[NH+]=C(/C)O[O-].N#[O+]: reaction energy +154 kJ/mol; Ea = 179 kJ/mol